Calculated reactions, lowest barriers found (electronic energies, gas phase; reactants and products apart; closed-shell steps only)

reactant: SCC1CCCNO1
product: NCCCC(=O)CS
barrier: 61.1 ± 2.1 kcal/mol
reaction energy: -34.3 ± 0.6 kcal/mol

reactant: SCC1CCCNO1
product: N[C@H]1CC[C@@H](CS)O1
barrier: 82.2 ± 0.6 kcal/mol
reaction energy: -34.6 ± 0.6 kcal/mol

reactant: SCC1CCCNO1
product: ONCC/C=C\CS
barrier: 88.6 ± 0.6 kcal/mol
reaction energy: 16.7 ± 0.6 kcal/mol

reactant: CC(C)[C@H](N)C(=S)[C@@H](C)N
product: CC(C)[C@H](N)[C@@]1(S)N[C@@H]1C
barrier: 43.5 ± 0.7 kcal/mol
reaction energy: 15.1 ± 0.7 kcal/mol

reactant: CC(C)[C@H](N)C(=S)[C@@H](C)N
product: C/C(N)=C(\S)C(N)C(C)C
barrier: 59.6 ± 0.7 kcal/mol
reaction energy: -4.2 ± 0.7 kcal/mol

reactant: CC(C)[C@H](N)C(=S)[C@@H](C)N
product: CC(C)CN.CC1NC1=S
barrier: 100.2 ± 0.7 kcal/mol
reaction energy: 38.6 ± 0.7 kcal/mol

reactant: CC#C[C@](C)(N)[C@@H](C)CC
product: C=CCC.CC=C=C(C)N
barrier: 60.6 ± 0.7 kcal/mol
reaction energy: 23.9 ± 0.7 kcal/mol

reactant: CC#C[C@](C)(N)[C@@H](C)CC
product: C#CC.CCC(C)C(C)=N
barrier: 71.5 ± 0.7 kcal/mol
reaction energy: 17.5 ± 0.7 kcal/mol

reactant: CC#C[C@](C)(N)[C@@H](C)CC
product: CC[C@@H]1C[C@H](C)[C-]2[NH2+][C@@]21C
barrier: 78.1 ± 0.7 kcal/mol
reaction energy: 31.4 ± 0.7 kcal/mol

reactant: CC#C[C@](C)(N)[C@@H](C)CC
product: C/C=C1/N[C@]1(C)[C@@H](C)CC
barrier: 90.5 ± 0.7 kcal/mol
reaction energy: 6.1 ± 0.7 kcal/mol

reactant: C=CON(CC)C(=C)C
product: CC/N=C(\C)CCC=O
barrier: 14.2 ± 0.6 kcal/mol
reaction energy: -53.4 ± 0.6 kcal/mol

reactant: C=CON(CC)C(=C)C
product: CC/N=C(/C)CCC=O
barrier: 21.1 ± 0.7 kcal/mol
reaction energy: -50.8 ± 0.6 kcal/mol

reactant: C=CON(CC)C(=C)C
product: C=C(C)/N=C\C.CC=O
barrier: 31.1 ± 2.1 kcal/mol
reaction energy: -30.0 ± 0.6 kcal/mol

reactant: CC1=CN(C)/C1=N/N
product: C/N=C/C(C)=C=NN
barrier: 30.4 ± 0.6 kcal/mol
reaction energy: -4.4 ± 0.6 kcal/mol

reactant: CC1=CN(C)/C1=N/N
product: C/C(N)=C/N(C)C#N
barrier: 78.1 ± 2.1 kcal/mol
reaction energy: -42.6 ± 0.6 kcal/mol

reactant: C[C@]1(N)NC[C@H](S)O1
product: C/C(N)=N\CC(O)S
barrier: 34.5 ± 0.6 kcal/mol
reaction energy: 0.5 ± 0.6 kcal/mol

reactant: C[C@]1(N)NC[C@H](S)O1
product: C=C(N)NCC(O)S
barrier: 37.9 ± 0.6 kcal/mol
reaction energy: 10.7 ± 0.6 kcal/mol

reactant: C[C@]1(N)NC[C@H](S)O1
product: CC(N)(O)NCC=S
barrier: 43.4 ± 0.6 kcal/mol
reaction energy: 10.1 ± 0.6 kcal/mol

reactant: C[C@]1(N)NC[C@H](S)O1
product: CC(=N)NCC(O)S
barrier: 44.3 ± 0.6 kcal/mol
reaction energy: -0.5 ± 0.6 kcal/mol

reactant: C[C@]1(N)NC[C@H](S)O1
product: CC1=NCC(S)O1.N
barrier: 56.0 ± 0.6 kcal/mol
reaction energy: 4.9 ± 0.6 kcal/mol

reactant: C[C@]1(N)NC[C@H](S)O1
product: CC(=N)OC(S)CN
barrier: 80.8 ± 0.6 kcal/mol
reaction energy: 7.3 ± 0.6 kcal/mol

reactant: C#CC(=C=O)N1OO1.CC1=NC=NS1
product: CC1=NC2C(=O)C(N3OO3)=C=CN2S1
barrier: 40.3 ± 1.0 kcal/mol
reaction energy: 10.7 ± 1.0 kcal/mol

reactant: C#CC(=C=O)N1OO1.CC1=NC=NS1
product: C=C=C(C(=O)C1=NSC(C)=N1)N1OO1
barrier: 52.4 ± 1.0 kcal/mol
reaction energy: -30.4 ± 1.0 kcal/mol

reactant: C#CC(COC)[N+]#N
product: C#CC(C[O+]=C)N=N
barrier: 49.8 ± 0.6 kcal/mol
reaction energy: 34.6 ± 0.6 kcal/mol